Calculated barriers (gas phase, no zero-point energy; closed-shell steps only)

reactant: C=CC(N)CF
product: C=CC(=C)N.F
barrier: 65.0 ± 0.5 kcal/mol

reactant: C=CC(N)CF
product: C=[C-]C([NH3+])CF
barrier: 70.1 ± 0.4 kcal/mol

reactant: C=CC(N)CF
product: C=CCC=N.F
barrier: 72.1 ± 0.4 kcal/mol

reactant: C=CC(N)CF
product: C[C@@H]1[C@@H](N)[C@H]1F
barrier: 75.7 ± 0.4 kcal/mol

reactant: C=CC(N)CF
product: C/C=C(/N)CF
barrier: 75.7 ± 0.4 kcal/mol

reactant: C=CC(N)CF
product: C[C@@H]1N[C@@H]1CF
barrier: 78.4 ± 0.4 kcal/mol

reactant: C=CC(N)CF
product: C[C@@H]1N[C@H]1CF
barrier: 79.0 ± 0.4 kcal/mol

reactant: C=CC(N)CF
product: C=C.N=CCF
barrier: 80.5 ± 2.0 kcal/mol

reactant: C=CC(N)CF
product: N[C@@H]1C[C@@H]1CF
barrier: 80.9 ± 0.6 kcal/mol

reactant: C=CC(N)CF
product: C=CF.C=CN
barrier: 87.2 ± 0.4 kcal/mol

reactant: C=CC(N)CF
product: C=CC=N.CF
barrier: 110.4 ± 0.5 kcal/mol

reactant: CC(=O)CC(N)OC(C)=O
product: CC(=O)CC=N.CC(=O)O
barrier: 26.4 ± 0.7 kcal/mol

reactant: CC(=O)CC(N)OC(C)=O
product: C=C(C)O.CC(=O)OC=N
barrier: 49.1 ± 0.7 kcal/mol

reactant: CC(=O)CC(N)OC(C)=O
product: C=C(O)OC(N)CC(C)=O
barrier: 78.5 ± 0.7 kcal/mol

reactant: CC(=O)CC(N)OC(C)=O
product: C=C=O.CC(=O)CC(N)O
barrier: 80.1 ± 0.7 kcal/mol

reactant: CC(=O)CC(N)OC(C)=O
product: C.CC(=O)OC1CC(=O)N1
barrier: 96.0 ± 0.7 kcal/mol

reactant: COCC(N)CCO
product: COC/C=C/CO.N
barrier: 72.2 ± 0.6 kcal/mol

reactant: COCC(N)CCO
product: C=CC(N)COC.O
barrier: 74.8 ± 0.6 kcal/mol

reactant: COCC(N)CCO
product: C=C(N)CCO.CO
barrier: 79.3 ± 0.6 kcal/mol

reactant: COCC(N)CCO
product: COC.N=CCCO
barrier: 84.2 ± 2.1 kcal/mol

reactant: COCC(N)CCO
product: CCO.COCC=N
barrier: 89.9 ± 2.1 kcal/mol

reactant: COCC(N)CCO
product: C=O.COCC(C)N
barrier: 97.3 ± 0.6 kcal/mol

reactant: COCC(N)CCO
product: N=CCCO.[CH2-][OH+]C
barrier: 99.0 ± 0.6 kcal/mol